[4+2] cycloaddition: 10 computed examples (electronic energies, gas phase; relative to separate molecules; closed-shell steps only; machine-learned potential, ±0.03 eV)

(reaction energy, barrier; eV)
- C1=CCC=C1.CC1=CC(=O)OC1=O → C[C@@]12C=C(OC1=O)O[C@@H]1C=CC[C@@H]12: 2.11, 2.39
- C1=CCC=C1.O=CC1=CC(=O)OC1=O → O=CC1=CC(=O)O[C@@]12O[C@@H]1C=C[C@H]2C1: -0.14, 1.01
- C=CC(=C)C.O=C1C=C([SiH3])C(=O)O1 → CC1=CCC2(OC1)OC(=O)C=C2[SiH3]: -0.76, 1.36
- C=CC=C.O=C1C=C(Cl)C(=O)O1 → C=C[C@@H]1COC2=C[C@]1(Cl)C(=O)O2: 2.11, 2.70
- C=CC(=C)C.O=CC1=CC(=O)OC1=O → CC1=CC[C@@H]2C(=O)OC(=O)[C@]2(C=O)C1: -1.99, 0.52
- O=C1C=C(S)C(=O)O1.c1ccoc1 → O=C1OC(=O)[C@]2(S)[C@@H]3C=C[C@@H](O3)[C@H]12: -0.30, 0.85
- C=CC(=C)C.O=C1C=C(Cl)C(=O)O1 → CC1=CC[C@@H]2C(=O)OC(=O)[C@]2(Cl)C1: -1.96, 0.63
- C=CCC1=CC(=O)OC1=O.c1ccoc1 → C=CCC1=CC(=O)O[C@@]12O[C@@H]1C=C[C@H]2O1: 0.53, 1.38
- C#CC1=CC(=O)OC1=O.C#N → O=C1OC(=O)C2N=CC=C=C12: 0.22, 1.50
- C=CO.COC1=CC(=O)OC1=O → CO[C@@]12C=C(OC[C@@H]1O)OC2=O: 2.26, 3.00